Calculated reaction energies (electronic energies, gas phase; reactants and products apart; closed-shell steps only; from a machine-learned potential)

CSC1=C(F)P1.N[C@@H]1[C@@H]2C(=O)[C@H]12

| product | reaction energy (kcal/mol) |
|---|---|
| CSC1=P[C@]1(F)[C@@]1(O)[C@H]2[C@@H](N)[C@H]21 | -35.1 ± 0.8 |

CCC=C=CON

| product | reaction energy (kcal/mol) |
|---|---|
| C#CCCC.N=O | 23.4 ± 2.1 |